Lowest calculated barriers found (gas phase, electronic energies; reactants and products apart; closed-shell steps only; machine-learned potential)

CC1(C)OCN2C=CCC21S
* CC1(C)OC[NH+]2C=CCC21[S-], barrier 27.4 ± 0.8 kcal/mol, ΔE = 17.3 ± 0.8 kcal/mol  ([1,3] hydrogen shift)
* CC1(C)OC[N+]2=CCCC21[S-], barrier 30.3 ± 0.8 kcal/mol, ΔE = 16.9 ± 0.8 kcal/mol  ([1,4] hydrogen shift)
* COC(C)(C)C1(S)C=CC=N1, barrier 66.3 ± 2.2 kcal/mol, ΔE = 8.9 ± 0.8 kcal/mol
* CC1(C)OC/N=C\C/C=C\1S, barrier 79.8 ± 0.8 kcal/mol, ΔE = 11.8 ± 0.8 kcal/mol

* * *

OC#CCO
* C=C=C=O.O, barrier 48.7 ± 0.2 kcal/mol, ΔE = -3.8 ± 0.2 kcal/mol  (loss of water)
* C=C=C(O)O, barrier 60.0 ± 0.2 kcal/mol, ΔE = -12.7 ± 0.2 kcal/mol  ([1,3] shift of a group)
* O=C=CCO, barrier 61.0 ± 0.2 kcal/mol, ΔE = -31.9 ± 0.2 kcal/mol
* O=C=C=CO.[H][H], barrier 72.9 ± 0.2 kcal/mol, ΔE = 4.1 ± 0.2 kcal/mol  (loss of hydrogen)
* C#CO.C=O, barrier 81.2 ± 0.2 kcal/mol, ΔE = 19.5 ± 0.2 kcal/mol  (loss of formaldehyde)
* O/C=C1\CO1, barrier 86.8 ± 2.0 kcal/mol, ΔE = 2.1 ± 0.2 kcal/mol

* * *

CCC[C@@H](C)[Si@@H](C)S
* CCCCC.C[SiH]=S, barrier 52.0 ± 0.6 kcal/mol, ΔE = 23.5 ± 0.6 kcal/mol
* C.CCCC(C)[SiH]=S, barrier 54.9 ± 0.6 kcal/mol, ΔE = 23.8 ± 0.6 kcal/mol  (loss of methane)
* C=[SiH]S.CCCCC, barrier 95.8 ± 0.6 kcal/mol, ΔE = 52.2 ± 0.6 kcal/mol

* * *

CC(C=O)NC=S
* C/C(=C/O)NC=S, barrier 35.9 ± 0.5 kcal/mol, ΔE = 3.6 ± 0.5 kcal/mol
* CC(C=O)/N=C/S, barrier 39.9 ± 0.5 kcal/mol, ΔE = 10.8 ± 0.5 kcal/mol  ([1,3] hydrogen shift)
* C[C@@H]1N=CS[C@@H]1O, barrier 41.1 ± 0.5 kcal/mol, ΔE = -4.1 ± 0.5 kcal/mol
* C=S.CC(=N)C=O, barrier 71.7 ± 0.5 kcal/mol, ΔE = 32.8 ± 0.5 kcal/mol
* C/C(=C\O)NC=S, barrier 72.1 ± 0.5 kcal/mol, ΔE = 7.2 ± 0.5 kcal/mol  ([1,3] hydrogen shift)
* CC=C=O.N=CS, barrier 76.8 ± 0.5 kcal/mol, ΔE = 30.6 ± 0.5 kcal/mol
* CC1COC(=S)N1, barrier 77.9 ± 0.7 kcal/mol, ΔE = -11.2 ± 0.5 kcal/mol

* * *

C=C1CC=CP1.NCC1(N)CC1
* CC1(NCC2(N)CC2)CC=CP1, barrier 66.4 ± 0.8 kcal/mol, ΔE = -17.5 ± 0.8 kcal/mol  (addition)
* NC1(CNCC2CC=CP2)CC1, barrier 84.2 ± 0.8 kcal/mol, ΔE = -15.9 ± 0.8 kcal/mol  (addition)

* * *

N=C=C1CCC(F)O1
* F.N=C=C1CC=CO1, barrier 57.3 ± 0.6 kcal/mol, ΔE = 20.3 ± 0.6 kcal/mol  (loss of hydrogen fluoride)
* F[C@@H]1CC[C@@]2(C=N2)O1, barrier 62.3 ± 0.6 kcal/mol, ΔE = 6.0 ± 0.6 kcal/mol